Easiest reactions found, calculated (gas phase, electronic energies; products apart)

product, barrier, reaction energy (kcal/mol)

# C=[N+](COCS)[BH-]1CC(=O)C1=O
C=S.C=[N+](CO)[BH-]1CC(=O)C1=O	49 ± 1	+18 ± 1
OCS.[CH]N1BCC(=O)C(=O)C1	71 ± 1	+24 ± 1
C=NBC(=O)C(=O)CCOCS	72 ± 1	-20 ± 1

---

# C#CN(C)CC=N
CN1[C][C@@H]2N[C@@H]2C1	37 ± 1	+5 ± 1
CN1[C]CN=CC1	52 ± 1	-5 ± 1
C=[C-]/[N+](C)=C\C=N	61 ± 1	+17 ± 1  ([1,4] hydrogen shift)
C=C=N.C=C=NC	62 ± 1	+7 ± 1
C=C1N=CCN1C	72 ± 2	-41 ± 1

---

# S=CCC(S)Cl
S[C@@H]1C[C@@H](Cl)S1	40 ± 1	-4 ± 1
S[C@@H]1C[C@H](Cl)S1	42 ± 1	-4 ± 1
Cl.S=CCC=S	44 ± 1	+16 ± 1  (loss of hydrogen chloride)
CC=S.S=CCl	83 ± 1	+20 ± 1

---

# CC(Cl)=C=C(C)CCO
CC#C/C(C)=C\CO.Cl	47 ± 1	+15 ± 1  (loss of hydrogen chloride)
C=C(C#CC)CCO.Cl	48 ± 1	+16 ± 1  (loss of hydrogen chloride)
CC#C/C(C)=C/CO.Cl	48 ± 1	+17 ± 1  (loss of hydrogen chloride)
CC1=C(C(C)Cl)OCC1	59 ± 1	-25 ± 1
C=CC(C)=C=C(C)Cl.O	67 ± 1	+10 ± 1  (loss of water)
CC1=CC(C)(Cl)OCC1	78 ± 1	-31 ± 1
C=O.CC(C)=C=C(C)Cl	93 ± 1	+19 ± 1  (loss of formaldehyde)

---

# C[C@@H]1C[C@](O)(F)NO1
CC1CC(=O)NO1.F	27 ± 1	+1 ± 1  (loss of hydrogen fluoride)
CC(CC(=O)F)ON	40 ± 1	-1 ± 1
CC1CC(F)=NO1.O	62 ± 1	+14 ± 1  (loss of water)
C=CCC(O)(F)NO	67 ± 1	+10 ± 1
CC(C)ONC(=O)F	80 ± 1	-5 ± 1

---

# COC1=C(N)[C@@]2(C)C[C@@H]12
COC1=CCC(C)=C1N	30 ± 2	-48 ± 1  (ring opening)
C=C1C(C)=C(N)C1OC	61 ± 1	-22 ± 1
COC1=CC=C(C)C1N	72 ± 1	-41 ± 1

---

# CC(O)S/C(P)=C/N
CC=O.N[C@@H]1S[C@@H]1P	39 ± 1	+18 ± 1  (loss of acetaldehyde)
CC=O.NCC(P)=S	41 ± 1	+20 ± 1  (loss of acetaldehyde)
CC(O)SC(=P)[CH-][NH3+]	44 ± 1	+35 ± 1  ([1,4] hydrogen shift)
CC=O.N/C=C(\P)S	49 ± 1	+16 ± 1  (loss of acetaldehyde)
CC(O)[SH+]C(=P)[CH-]N	55 ± 1	+46 ± 1  ([1,3] hydrogen shift)
C=CS/C(P)=C/N.O	78 ± 1	+17 ± 1  (loss of water)
C.N/C=C(\P)SC=O	91 ± 1	+7 ± 1  (loss of methane)

---

# C=C=C(SC)N(N)C=C
CSC#CCC/C=N\N	38 ± 1	-12 ± 1  ([3,3] sigmatropic shift)
C=CN=N.CC#CSC	50 ± 1	+13 ± 1
C#C[C@@]1(SC)[C@@H](C)N1N	51 ± 1	+7 ± 1